Calculated barriers (gas phase, no zero-point energy; relative to the pair in contact; machine-learned potential, ±0.8 kcal/mol)

reaction, barrier (kcal/mol)
N#C/C=C/c1ccncc1.[C-]#N -> C#N.N#C/[C-]=C/c1ccncc1 | 14.7
N#C/C=C/c1ccncc1.[C-]#N -> N#C/C=C/C1=CC(C#N)[N-]C=C1 | 24.5
N#C/C=C/c1ccncc1.[C-]#N -> N#C/C=C/C1(C#N)C=C[N-]C=C1 | 26.1